Computed reactions and barriers (electronic energies, gas phase; relative to the pair in contact; products in contact; closed-shell steps only; ±3 kJ/mol)

reactant: O=[S:1](=O)(Cc1ccco1)[OH:3].[Cl-:2]
product: O=[S:1]([O-])Cc1ccco1.[Cl:2][OH:3]
bonds: broken S1-O3; formed Cl2-O3
barrier: 368 kJ/mol
reaction energy: 296 kJ/mol